Calculated reaction path (gas phase, electronic energies; from a machine-learned potential, ±2 kJ/mol)

CC(C)(CF)CNS → CC(C)(CF)C[NH2+][S-] ([1,2] hydrogen shift)

20
reactant, positions in Å
C 1.2 0.1 -1.1
C 0.5 -0.2 0.2
C 0.7 0.9 1.3
C 1.0 -1.5 0.8
F 2.4 -1.4 1.0
C -1.0 -0.4 -0.0
N -1.7 0.8 -0.5
S -3.3 0.6 -0.9
H 2.2 0.3 -0.9
H 0.8 1.0 -1.5
H 1.1 -0.7 -1.8
H 0.1 0.8 2.2
H 0.4 1.9 0.8
H 1.8 1.0 1.5
H 0.8 -2.3 0.1
H 0.5 -1.7 1.7
H -1.2 -1.1 -0.8
H -1.5 -0.8 0.9
H -1.6 1.6 0.2
H -3.2 0.9 -2.2

20
transition state, 172 kJ/mol above the reactant
C 1.1 0.1 -1.2
C 0.4 -0.2 0.2
C 0.7 0.9 1.2
C 1.0 -1.5 0.7
F 2.4 -1.4 0.9
C -1.1 -0.4 0.0
N -1.8 0.8 -0.4
S -3.6 0.5 -0.8
H 2.2 0.2 -1.1
H 0.7 1.1 -1.6
H 0.9 -0.6 -1.9
H 0.2 0.8 2.1
H 0.4 1.9 0.8
H 1.8 1.0 1.4
H 0.8 -2.3 0.0
H 0.6 -1.7 1.7
H -1.3 -1.2 -0.7
H -1.5 -0.7 1.0
H -1.7 1.6 0.2
H -2.4 0.9 -1.6

20
product, +42 kJ/mol relative to the reactant
C 1.0 0.2 -1.2
C 0.4 -0.2 0.2
C 0.7 0.9 1.2
C 1.0 -1.5 0.7
F 2.4 -1.3 0.8
C -1.1 -0.4 0.0
N -1.9 0.7 -0.5
S -3.7 0.4 -0.5
H 2.1 0.2 -1.1
H 0.7 1.1 -1.6
H 0.8 -0.6 -1.9
H 0.2 0.8 2.1
H 0.3 1.9 0.8
H 1.7 1.0 1.4
H 0.8 -2.3 -0.0
H 0.6 -1.7 1.7
H -1.3 -1.2 -0.7
H -1.5 -0.7 1.0
H -1.7 1.5 0.2
H -1.5 1.0 -1.4

Changing bonds at start, saddle and product (Å; atoms numbered as listed): S8-H20 1.34, 1.49, 2.33; N7-H20 2.30, 1.31, 1.01